Calculated reactions, lowest barriers found (gas phase, electronic energies; products apart; machine-learned potential, ±4 kJ/mol)

reactant: C[BH2-]O[P+](OC)(OC)OC[N+](=O)[O-]
product: C=[N+]([O-])O.CBOP(=O)(OC)OC
barrier: 168 kJ/mol
reaction energy: -100 kJ/mol